Calculated reaction energies (gas phase, electronic energies; relative to separate molecules; products apart, ions in contact; closed-shell steps only; machine-learned potential)

reaction, reaction energy (kcal/mol)
BC(C)C#CCl.CC(N)(F)[SiH3]>>B/C(=C/C)[C@H](Cl)[SiH2][C@@](C)(N)F  -56.0 ± 0.8
BC(C)C#CCl.CC(N)(F)[SiH3]>>B/C(=C\C)[C@]([SiH3])(Cl)[C@@](C)(N)F  -48.1 ± 0.8
N=C1C[C@H]2O[C@H](F)[C@@]12F>>N=C1CC=C1F.O=CF  -2.8 ± 0.6
N=C1C[C@H]2O[C@H](F)[C@@]12F>>N=C1C=C[C@@]1(F)[C@H](O)F  -10.2 ± 0.6
N=C1C[C@H]2O[C@H](F)[C@@]12F>>N#CC[C@H]1O[C@H](F)[C@@H]1F  -24.1 ± 0.6
N=C1C[C@H]2O[C@H](F)[C@@]12F>>C[C@H]1O[C@H](F)[C@@]1(F)C#N  -20.8 ± 0.6
N=C1C[C@H]2O[C@H](F)[C@@]12F>>N=C1C[C@H]2O[C@@H]1C2(F)F  -11.0 ± 0.6
FC1=C2OC2=CO1.SCC1(Br)CC1>>O=C1C=C[O+]=C1F.[S-]CC1(Br)CC1  -81.5 ± 2.2
CCSC(C)=O.NOC/C=C/S>>CCSC(C)(O)NOC/C=C/S  -2.9 ± 0.8
CCSC(C)=O.NOC/C=C/S>>CC(=O)S/C=C/CON.CCS  1.3 ± 0.8
CCSC(C)=O.NOC/C=C/S>>CC=O.CCSNOC/C=C/S  19.7 ± 0.8
CCSC(C)=O.NOC/C=C/S>>CCSC(C)OS/C=C/CON  15.9 ± 0.8
CC1(C(N)Cl)C=C1>>CC1(C=N)C=C1.Cl  16.8 ± 0.5
CC1(C(N)Cl)C=C1>>CC1=CC1.N=CCl  21.9 ± 0.5
CC1(C(N)Cl)C=C1>>C[C@]12C[C@H]1N[C@H]2Cl  -11.7 ± 0.5
C#CC1=C=CC=C(SC)N1N>>C#CC#C/C=C\C(=N\N)SC  -12.4 ± 0.8
C#CC1=C=CC=C(SC)N1N>>CSC1=CC=CC2=C=CNN21  -46.9 ± 0.8
CNS/C(N)=C\F>>C=N.NC(=S)CF  -8.6 ± 0.5
CNS/C(N)=C\F>>C/N=[S+]/[C-](N)CF  10.8 ± 0.5
CNS/C(N)=C\F>>CNSC(=N)CF  -9.5 ± 0.5
CSC(F)C=[N+]([O-])[O-]>>CSC(F)[C]N([O-])O  32.1 ± 0.6
CSC(F)C=[N+]([O-])[O-]>>CS/C=C/F.O=N[O-]  2.1 ± 0.6
CSC(F)C=[N+]([O-])[O-]>>[CH2-][SH+]C(F)C=[N+]([O-])[O-]  53.4 ± 0.6